Loss of acetone, calculated (electronic energies, gas phase; products apart; closed-shell steps only; from a machine-learned potential, ±0.6 kcal/mol)

(reaction energy; kcal/mol)
CC(=O)CC(C)(N)C#N → CC(=N)C#N.CC(C)=O: 20.1
CC(=O)CC(N)(C#N)CCF → CC(C)=O.N#CC(=N)CCF: 19.6
CN(S)C(C)(C)O → CC(C)=O.CNS: 9.9
C/N=N\CCC(C)=O → C=NN=C.CC(C)=O: 11.2
CSCC(N)(C#N)CC(C)=O → CC(C)=O.CSCC(=N)C#N: 17.9